[1,3] shift of a group, calculated reaction energy and barrier (gas phase, no zero-point energy; closed-shell steps only; machine-learned potential)

reaction energy, barrier in kJ/mol
C=CC(Cl)=[N+]=C=C[O-] → [C-]#[N+]C(Cl)(C=C)C=O: -79 ± 2, 201 ± 3
CC(F)OC(F)=S → CC(F)SC(=O)F: -44 ± 2, 209 ± 2
C/C=C(\Br)OC#N → C/C=C(\Br)N=C=O: -133 ± 2, 273 ± 3
C=C(C)C1(Cl)CP1 → CC1=C(Cl)CPC1: -100 ± 2, 165 ± 9
CCC1=C(O)C(C)ON1 → CCC(=N)[C@]1(O)O[C@@H]1C: -106 ± 3, 147 ± 9
CBN(CC)CC(C)=C=NCl → CBN(CC)CC(C)(Cl)C#N: -196 ± 3, 95 ± 9
CC[Si@H]1[C@H](F)[C@H]1C=O → CC[Si@@H]1OC=C[C@H]1F: -184 ± 2, 69 ± 2
COC1=CC(O)NO1 → COC(=O)[C@H]1N[C@H]1O: -166 ± 2, 126 ± 9
CC(C)(C)C[CH+][Si](C)(C)C → C[C+](C)CC(C)[Si](C)(C)C: -87 ± 3, 64 ± 3
CC1=C(N(C)C)C(Br)OCC1 → C/N=C1/C(Br)OCCC1(C)C: -15 ± 3, 352 ± 9